Calculated reaction path (gas phase, no zero-point energy; ±3 kJ/mol)

COCC1=C(O)N[C@H](N)[C@H]1C → COCC1=C(O)N=CC1C.N (loss of ammonia)

25
reactant, positions in Å
C 1.92 2.31 -0.28
O 1.50 1.58 -1.41
C 0.09 1.32 -1.39
C -0.30 0.33 -0.36
C -1.04 0.56 0.74
O -1.53 1.74 1.17
N -1.35 -0.59 1.48
C -0.42 -1.63 1.00
N 0.70 -1.71 1.94
C -0.04 -1.15 -0.43
C -0.89 -1.83 -1.50
H 1.73 1.75 0.65
H 2.98 2.48 -0.39
H 1.39 3.26 -0.21
H -0.13 0.95 -2.39
H -0.45 2.26 -1.23
H -2.31 1.57 1.70
H -1.24 -0.47 2.48
H -0.91 -2.60 0.98
H 1.32 -0.92 1.79
H 1.23 -2.55 1.76
H 1.01 -1.38 -0.61
H -1.95 -1.67 -1.30
H -0.67 -1.42 -2.49
H -0.71 -2.90 -1.53

25
transition state, 183 kJ/mol above the reactant
C 1.82 2.35 -0.17
O 1.46 1.66 -1.34
C 0.06 1.36 -1.38
C -0.35 0.34 -0.39
C -1.13 0.50 0.70
O -1.66 1.67 1.11
N -1.39 -0.61 1.48
C -0.52 -1.62 0.87
N 0.58 -1.54 1.92
C -0.05 -1.14 -0.51
C -0.82 -1.83 -1.63
H 1.58 1.77 0.73
H 2.89 2.53 -0.21
H 1.29 3.31 -0.10
H -0.11 1.03 -2.40
H -0.51 2.28 -1.21
H -2.23 1.46 1.85
H -0.24 -0.80 2.39
H -0.93 -2.63 0.89
H 1.42 -1.08 1.57
H 0.82 -2.40 2.39
H 1.02 -1.35 -0.64
H -1.90 -1.69 -1.48
H -0.56 -1.39 -2.59
H -0.61 -2.89 -1.66

25
product, +22 kJ/mol relative to the reactant
C 1.76 2.04 -0.07
O 1.37 1.37 -1.25
C -0.04 1.29 -1.37
C -0.65 0.30 -0.44
C -1.42 0.54 0.64
O -1.81 1.72 1.14
N -1.84 -0.63 1.32
C -1.33 -1.61 0.65
N 1.69 -1.23 2.02
C -0.51 -1.19 -0.53
C -0.98 -1.80 -1.85
H 1.34 1.55 0.82
H 2.84 2.01 -0.02
H 1.42 3.08 -0.08
H -0.22 1.01 -2.41
H -0.48 2.28 -1.20
H -2.38 1.53 1.90
H 0.91 -0.75 2.44
H -1.49 -2.64 0.95
H 2.32 -0.52 1.67
H 2.18 -1.71 2.76
H 0.52 -1.49 -0.33
H -2.01 -1.52 -2.06
H -0.35 -1.44 -2.67
H -0.91 -2.88 -1.83

Bond lengths, start to saddle to product (Å; atoms in order): N7-H18 1.01, 1.48, 2.97; C8-N9 1.46, 1.53, 3.34; N9-H18 2.36, 1.20, 1.01